Computed reactant, transition state and product (electronic energies, gas phase; machine-learned potential, ±0.8 kcal/mol)

C[Si](C)(C)/C=C(\[O-])CC(F)F → C[Si](C)(C)/C=C(\O)[CH-]C(F)F ([1,3] hydrogen shift)

24
reactant, positions in Å
C 0.31 -0.57 0.55
C -0.25 0.48 1.27
O -1.02 1.37 0.82
C 0.06 0.59 2.77
Si -0.06 -0.71 -1.22
C -1.89 -0.95 -1.58
C 0.85 -2.20 -1.94
C 0.47 0.79 -2.22
C 0.47 1.98 3.12
F 0.42 2.20 4.48
F 1.78 2.21 2.77
H 0.98 -1.25 1.07
H -0.87 0.39 3.32
H 0.83 -0.11 3.10
H -2.11 -0.94 -2.66
H -2.44 -0.14 -1.11
H -2.25 -1.90 -1.17
H 0.64 -2.34 -3.00
H 0.57 -3.12 -1.42
H 1.93 -2.08 -1.83
H -0.01 1.68 -1.79
H 0.20 0.71 -3.27
H 1.55 0.94 -2.15
H -0.14 2.73 2.62

24
transition state, 48 kcal/mol above the reactant
C 0.46 -0.46 0.49
C -0.26 0.25 1.40
O -1.36 0.98 1.13
C -0.11 0.42 2.88
Si -0.05 -0.56 -1.26
C -1.87 -0.95 -1.47
C 0.93 -1.94 -2.11
C 0.30 1.02 -2.23
C 0.76 1.53 3.25
F 0.57 1.95 4.55
F 2.14 1.23 3.22
H 1.36 -0.94 0.85
H -1.36 1.00 2.35
H 0.12 -0.48 3.47
H -2.17 -0.95 -2.52
H -2.45 -0.19 -0.94
H -2.12 -1.92 -1.04
H 0.69 -2.01 -3.17
H 0.71 -2.91 -1.64
H 2.00 -1.77 -2.02
H -0.24 1.85 -1.77
H -0.02 0.94 -3.27
H 1.36 1.25 -2.22
H 0.65 2.40 2.60

24
product, 24 kcal/mol relative to the reactant
C 0.70 -0.54 0.39
C 0.33 0.38 1.35
O -0.54 1.38 0.88
C 0.70 0.45 2.70
Si -0.08 -0.66 -1.24
C -1.95 -0.88 -1.21
C 0.63 -2.17 -2.13
C 0.22 0.81 -2.38
C 0.57 1.65 3.48
F -0.45 1.63 4.48
F 1.69 1.92 4.26
H 1.49 -1.22 0.66
H -1.08 1.64 1.64
H 1.24 -0.37 3.13
H -2.37 -0.91 -2.22
H -2.41 -0.05 -0.68
H -2.23 -1.80 -0.69
H 0.20 -2.28 -3.13
H 0.43 -3.08 -1.58
H 1.71 -2.08 -2.24
H -0.17 1.72 -1.92
H -0.26 0.69 -3.36
H 1.29 0.96 -2.55
H 0.35 2.55 2.90

Bond lengths, start to saddle to product (Å; atoms in order): C4–H13 1.09, 1.48, 2.39; O3–H13 2.69, 1.22, 0.96


C=NC(=O)C(C)/C(=C/C)CO → C/C=C(\CO)C(C)CN=C=O ([3,3] sigmatropic shift)

24
reactant, positions in Å
C -2.08 1.33 1.47
N -1.35 0.53 2.13
C -0.95 -0.68 1.55
O -1.66 -1.66 1.55
C 0.47 -0.66 0.99
C 1.05 -2.07 0.93
C 0.47 0.05 -0.36
C 1.11 1.21 -0.49
C 1.23 2.06 -1.72
C -0.29 -0.63 -1.47
O -1.70 -0.64 -1.25
H -2.41 1.13 0.45
H -2.40 2.25 1.95
H 1.06 -0.04 1.67
H 0.42 -2.73 0.34
H 1.11 -2.49 1.93
H 2.04 -2.04 0.49
H 1.62 1.60 0.38
H 2.27 2.09 -2.06
H 0.61 1.73 -2.54
H 0.95 3.09 -1.48
H -0.13 -0.11 -2.41
H 0.08 -1.65 -1.61
H -1.90 -1.34 -0.62

24
transition state, 25 kcal/mol above the reactant
C -1.17 1.48 0.84
N -1.22 0.56 1.80
C -0.92 -0.70 1.61
O -1.43 -1.77 1.87
C 0.68 -0.80 0.94
C 1.04 -2.27 0.87
C 0.54 -0.03 -0.26
C 0.51 1.36 -0.13
C 0.31 2.29 -1.29
C 0.01 -0.70 -1.50
O -1.42 -0.80 -1.47
H -1.79 1.33 -0.04
H -1.10 2.50 1.19
H 1.27 -0.28 1.70
H 0.34 -2.83 0.26
H 1.01 -2.71 1.86
H 2.04 -2.40 0.46
H 1.12 1.75 0.68
H 1.23 2.38 -1.88
H -0.49 1.95 -1.95
H 0.05 3.29 -0.94
H 0.24 -0.12 -2.39
H 0.46 -1.69 -1.63
H -1.66 -1.43 -0.78

24
product, -16 kcal/mol relative to the reactant
C -1.28 1.59 0.49
N -1.68 0.84 1.66
C -1.75 -0.34 1.88
O -1.87 -1.46 2.22
C 1.25 -0.85 0.57
C 1.56 -2.31 0.45
C 0.42 -0.12 -0.20
C 0.18 1.33 0.11
C 0.57 2.26 -1.04
C -0.36 -0.74 -1.34
O -1.66 -1.16 -0.93
H -1.94 1.34 -0.34
H -1.41 2.65 0.72
H 1.73 -0.34 1.39
H 1.06 -2.78 -0.39
H 1.25 -2.82 1.36
H 2.63 -2.46 0.35
H 0.79 1.59 0.98
H 1.60 2.10 -1.34
H -0.06 2.11 -1.91
H 0.46 3.30 -0.74
H -0.54 -0.00 -2.12
H 0.19 -1.56 -1.79
H -1.55 -1.83 -0.24

Bond lengths, start to saddle to product (Å; atoms in order): C3–C5 1.52, 1.74, 3.31; C1–C8 3.75, 1.94, 1.53


NC12[BH2-][NH+]1C=C(NOCF)S2 → N=C1C[NH+]2[BH2-]C2(N)S1.O=CF

20
reactant, positions in Å
B 1.71 -2.12 -0.46
C 0.17 -1.83 -0.34
N -0.72 -2.72 0.30
N 1.12 -1.09 0.66
C 1.08 0.31 0.49
C 0.30 0.74 -0.51
N 0.26 2.04 -1.03
O -1.07 2.52 -1.16
C -1.71 2.63 0.06
F -1.10 3.60 0.83
S -0.62 -0.52 -1.32
H 2.34 -1.56 -1.30
H 2.10 -3.13 0.05
H -0.66 -3.65 -0.07
H -1.68 -2.40 0.33
H 0.99 -1.44 1.60
H 1.69 0.94 1.12
H 0.76 2.69 -0.43
H -2.73 2.94 -0.16
H -1.67 1.70 0.63

20
transition state, 22 kcal/mol above the reactant
B 1.53 -2.07 -0.40
C 0.01 -1.75 -0.54
N -0.99 -2.57 0.01
N 0.74 -0.89 0.52
C 0.80 0.46 0.21
C 0.31 0.79 -1.06
N 0.24 1.99 -1.58
O -1.29 2.83 -0.45
C -1.17 2.38 0.75
F -0.24 3.09 1.54
S -0.57 -0.56 -1.79
H 2.29 -1.58 -1.16
H 1.84 -2.97 0.31
H -0.88 -3.54 -0.22
H -1.93 -2.25 -0.15
H 0.55 -1.15 1.48
H 1.36 1.15 0.83
H 0.82 2.64 -1.05
H -2.11 2.34 1.30
H -0.73 1.31 0.76

20
product, -48 kcal/mol relative to the reactant
B 1.22 -2.25 -0.50
C -0.32 -2.16 -0.77
N -1.21 -3.16 -0.31
N 0.25 -1.31 0.37
C 0.17 0.13 0.19
C -0.40 0.44 -1.18
N -0.49 1.58 -1.72
O 0.59 3.34 0.86
C 0.33 4.33 1.45
F 1.03 4.72 2.51
S -1.00 -1.01 -1.98
H 1.95 -1.60 -1.19
H 1.63 -3.19 0.11
H -0.96 -4.07 -0.65
H -2.18 -2.96 -0.50
H -0.09 -1.66 1.25
H 1.15 0.59 0.28
H -0.11 2.29 -1.09
H -0.47 5.04 1.24
H -0.49 0.57 0.94

Changing bonds at start, saddle and product (Å; atoms numbered as listed): N7–O8 1.43, 2.08, 3.30; C9–H20 1.09, 1.16, 3.88; C5–H20 3.08, 1.83, 1.09